Calculated reactions, lowest barriers found (gas phase, electronic energies; products apart, ions in contact; machine-learned potential)

reactant: C#CSC(C=C)CO
product: OC/C=C\CC=C=S
barrier: 20.9 ± 0.6 kcal/mol
reaction energy: -14.0 ± 0.6 kcal/mol

reactant: C#CSC(C=C)CO
product: C=C/C=C\O.C=C=S
barrier: 41.8 ± 0.6 kcal/mol
reaction energy: +0.9 ± 0.6 kcal/mol

reactant: C#CSC(C=C)CO
product: C=CC1COC(=C)S1
barrier: 57.1 ± 0.6 kcal/mol
reaction energy: -31.0 ± 0.6 kcal/mol

reactant: CC1=NC[C@](C)(C#N)[C@@]1(N)F
product: CC1=NCC(C)(C#N)C1=N.F
barrier: 42.3 ± 0.8 kcal/mol
reaction energy: +12.5 ± 0.8 kcal/mol

reactant: CC1=NC[C@](C)(C#N)[C@@]1(N)F
product: C/C(=N/CC(C)C#N)C(=N)F
barrier: 102.2 ± 0.8 kcal/mol
reaction energy: +17.5 ± 0.8 kcal/mol

reactant: CC1=NC[C@](C)(C#N)[C@@]1(N)F
product: C/C=N/CC(C)(C#N)C(=N)F
barrier: 103.7 ± 0.8 kcal/mol
reaction energy: +17.9 ± 0.8 kcal/mol

reactant: C/C(O)=[O+]/CC(C)C
product: C/C(O)=[O+]\C(C)(C)C
barrier: 32.6 ± 0.3 kcal/mol
reaction energy: -6.9 ± 0.3 kcal/mol

reactant: C/C(O)=[O+]/CC(C)C
product: CC1=[O+]CC(C)C1.O
barrier: 61.9 ± 0.4 kcal/mol
reaction energy: -6.2 ± 0.3 kcal/mol

reactant: C/C(O)=[O+]/CC(C)C
product: C[C@H]1C[OH+][C@@](C)(O)C1
barrier: 79.7 ± 0.3 kcal/mol
reaction energy: +2.8 ± 0.3 kcal/mol

reactant: C/C(O)=[O+]/CC(C)C
product: C=C([OH2+])OCC(C)C
barrier: 86.3 ± 0.4 kcal/mol
reaction energy: +46.9 ± 0.3 kcal/mol

reactant: C/C=C/C(CC)=N/C
product: CCC1=CC(C)N1C
barrier: 45.1 ± 0.6 kcal/mol
reaction energy: +15.8 ± 0.6 kcal/mol

reactant: C/C=C/C(CC)=N/C
product: CC/C(=N\C)C1CC1
barrier: 72.6 ± 2.1 kcal/mol
reaction energy: +9.1 ± 0.6 kcal/mol

reactant: C/C=C/C(CC)=N/C
product: C.C=NC(=C)/C=C/C
barrier: 83.6 ± 0.6 kcal/mol
reaction energy: +20.3 ± 0.6 kcal/mol

reactant: C/C=C/C(CC)=N/C
product: C/C=C/C1(NC)CC1
barrier: 85.7 ± 2.1 kcal/mol
reaction energy: +16.3 ± 0.6 kcal/mol

reactant: C/C=C/C(CC)=N/C
product: C/C=C/C(=C\C)NC
barrier: 90.9 ± 0.6 kcal/mol
reaction energy: +2.7 ± 0.6 kcal/mol